Calculated reaction energies (electronic energies, gas phase; relative to separate molecules; machine-learned potential, ±0.8 kcal/mol)

C/[CH:1]=[C:2](/Cl)CN.FC1C[N:4]=C1[NH2:3] → C[CH2:1][C@@:2](Cl)(CN)[N:4]1C[C@H](F)C1=[NH:3] (addition): broken N3–H5; formed C1–H5, C2–N4; ΔE = -28 kcal/mol

C/[CH:1]=[C:2](/Cl)CN.N[C:3]1=N[CH2:4]C1F → C[CH2:1][C@@:2](Cl)(CN)[C@@:3]1(N)N=[CH:4][C@@H]1F (addition): broken C4–H5; formed C1–H5, C2–C3; ΔE = -17 kcal/mol